Partners for FC(F)c1ccccn1: lowest computed barriers found (gas phase, electronic energies; relative to separate molecules; closed-shell steps only; ±0.03 eV)

- borane → BC1(C(F)F)CC=CC=N1 (barrier 0.52 eV, reaction energy -0.06 eV)
- cyclopentadiene → FC(F)[C@]12C=C[C@H](C=N1)[C@@H]1C=CC[C@@H]12 (barrier 1.28 eV, reaction energy -0.22 eV)
- hydrogen bromide → FC(F)C1=NC(Br)C=CC1 (barrier 1.62 eV, reaction energy 0.51 eV)
- silane → FC(F)C1=NCC=CC1[SiH3] (barrier 1.84 eV, reaction energy 0.05 eV)
- hydrazine → NNC1(C(F)F)C=CCC=N1 (barrier 1.86 eV, reaction energy 0.39 eV)